Isomers, calculated energies in kJ/mol (gas phase, no zero-point energy; best shapes found; machine-learned potential, ±3 kJ/mol)

| isomer | energy |
|---|---|
| CS(=O)/C=C/CNC=O | 0 |
| C=CC(OC=N)S(C)=O | 71 |
| C=C[C-](OC=N)[S+](C)O | 173 |
| C=CC(OC=N)[S+]([CH2-])O | 186 |